Isomers by computed energy, kJ/mol (electronic energies, gas phase; best shapes found; from a machine-learned potential, ±1.8 kJ/mol)

isomer,energy
N=C(F)NC=O,0
C=NNC(=O)F,88
FC1=NNCO1,170
FC12NN1CO2,314